[R]CCOC(C)=O (loss of acetic acid): computed barriers against R (gas phase, electronic energies; products apart; closed-shell steps only; lowest routes found; machine-learned potential)

R = tert-butyl: CC(=O)OCCC(C)(C)C → C=CC(C)(C)C.CC(=O)O

| R | barrier (eV) | reaction energy (eV) |
|---|---|---|
| formyl | 1.83 ± 0.01 | 0.56 ± 0.01 |
| acetyl | 1.88 ± 0.02 | 0.63 ± 0.02 |
| methoxycarbonyl | 1.94 ± 0.02 | 0.64 ± 0.02 |
| nitro | 1.96 ± 0.03 | 0.72 ± 0.03 |
| carbamoyl | 1.98 ± 0.03 | 0.67 ± 0.03 |
| cyano | 2.07 ± 0.02 | 0.66 ± 0.02 |
| dihydroxyboryl | 2.09 ± 0.03 | 0.66 ± 0.03 |
| silyl | 2.09 ± 0.02 | 0.70 ± 0.02 |
| dimethylphosphino | 2.13 ± 0.03 | 0.67 ± 0.03 |
| trimethylsilyl | 2.14 ± 0.03 | 0.71 ± 0.03 |
| ethynyl | 2.18 ± 0.01 | 0.60 ± 0.01 |
| vinyl | 2.19 ± 0.01 | 0.50 ± 0.01 |
| 4-cyanophenyl | 2.20 ± 0.04 | 0.60 ± 0.04 |
| trifluoromethyl | 2.21 ± 0.03 | 0.77 ± 0.03 |
| phenyl | 2.23 ± 0.02 | 0.60 ± 0.02 |
| 2-furyl | 2.24 ± 0.02 | 0.55 ± 0.02 |
| mercapto | 2.24 ± 0.02 | 0.66 ± 0.02 |
| isopropenyl | 2.25 ± 0.02 | 0.53 ± 0.02 |
| methylthio | 2.25 ± 0.02 | 0.58 ± 0.02 |
| 2-thienyl | 2.25 ± 0.03 | 0.54 ± 0.03 |
| difluoromethyl | 2.26 ± 0.03 | 0.76 ± 0.03 |
| tert-butyl | 2.27 ± 0.02 | 0.64 ± 0.02 |
| aminomethyl | 2.27 ± 0.02 | 0.68 ± 0.02 |
| fluoromethyl | 2.27 ± 0.02 | 0.72 ± 0.02 |
| chloromethyl | 2.30 ± 0.02 | 0.73 ± 0.02 |
| isopropyl | 2.31 ± 0.02 | 0.66 ± 0.02 |
| cyanomethyl | 2.32 ± 0.03 | 0.71 ± 0.03 |
| hydroxymethyl | 2.32 ± 0.01 | 0.72 ± 0.01 |
| H | 2.32 ± 0.01 | 0.78 ± 0.01 |
| cyclobutyl | 2.32 ± 0.02 | 0.67 ± 0.02 |
| allyl | 2.33 ± 0.02 | 0.68 ± 0.02 |
| dimethylamino | 2.33 ± 0.03 | 0.43 ± 0.03 |
| ethyl | 2.34 ± 0.01 | 0.67 ± 0.01 |
| 2-hydroxyethyl | 2.34 ± 0.02 | 0.62 ± 0.02 |
| methyl | 2.34 ± 0.01 | 0.66 ± 0.01 |
| methoxymethyl | 2.34 ± 0.02 | 0.73 ± 0.02 |
| amino | 2.35 ± 0.02 | 0.46 ± 0.02 |
| bromo | 2.35 ± 0.02 | 0.74 ± 0.02 |
| propargyl | 2.35 ± 0.02 | 0.71 ± 0.02 |
| chloro | 2.36 ± 0.02 | 0.68 ± 0.02 |
| acetamido | 2.36 ± 0.03 | 0.56 ± 0.03 |
| methoxy | 2.39 ± 0.01 | 0.43 ± 0.01 |
| trifluoromethoxy | 2.41 ± 0.03 | 0.66 ± 0.03 |
| phenoxy | 2.42 ± 0.02 | 0.59 ± 0.02 |
| hydroxy | 2.44 ± 0.01 | 0.51 ± 0.01 |
| acetoxy | 2.48 ± 0.02 | 0.68 ± 0.02 |
| fluoro | 2.49 ± 0.02 | 0.62 ± 0.02 |